Ring closure (ring of 6), calculated (gas phase, electronic energies)

barrier, reaction energy in kJ/mol
- C=C(Cl)/C=C1/CC2CN=C=C12 → ClC1=CC2=C3C(=NCC3C2)C1: 27 ± 9, -245 ± 9
- FC(=C=S)/N=C\C1=CCC1 → FC1=NC=C2CCC2C1=S: 57 ± 3, -150 ± 3
- C=C=C(C)C(=S)OCN(C)C → C=C1C(C)=C([S-])OC[N+]1(C)C: 92 ± 3, +10 ± 3
- C#C/C(F)=N\C=C → FC1=C=CCC=N1: 140 ± 2, +57 ± 2
- C=CC#CN=C=CN=C → C=N/C=C1/CC=C=C=N1: 218 ± 3, +64 ± 3